Lowest calculated barriers found (gas phase, no zero-point energy; reactants and products apart; closed-shell steps only; machine-learned potential)

Start: CC1(N)CC[SiH2]OC1

| product | barrier (kcal/mol) | reaction energy (kcal/mol) | kind |
|---|---|---|---|
| CC1=CC[SiH2]OC1.N | 75.6 ± 0.6 | 16.0 ± 0.6 | loss of ammonia |
| CC(C)(N)CC[SiH]=O | 83.6 ± 0.6 | 16.8 ± 0.6 |  |
| CC(=N)CCC[SiH2]O | 90.1 ± 0.6 | -3.8 ± 0.6 |  |
| CC(=N)CC[SiH2]CO | 96.5 ± 0.6 | 40.9 ± 0.6 |  |
| CO[SiH2]CCC(C)=N | 101.3 ± 0.6 | 15.2 ± 0.6 |  |
| CC[SiH2]OCC(C)=N | 102.7 ± 0.6 | 11.8 ± 0.6 |  |
| NCC1CC[SiH2]OC1 | 121.0 ± 0.6 | 5.1 ± 0.6 |  |

* * *

Start: CCC(C)(S)C=N

| product | barrier (kcal/mol) | reaction energy (kcal/mol) | kind |
|---|---|---|---|
| C/C(S)=C\N.C=C | 57.5 ± 0.5 | 27.9 ± 0.5 | loss of ethylene |
| C/C=C(/C)C=N.S | 62.1 ± 0.6 | 17.6 ± 0.5 | loss of hydrogen sulfide |
| CC.CC(=S)C=N | 77.7 ± 0.5 | 18.3 ± 0.5 | loss of ethane |
| CCC(C)=C=N.S | 78.6 ± 2.1 | 27.3 ± 0.5 | loss of hydrogen sulfide |

* * *

Start: C#CC/C=C/C#N.C=CO

| product | barrier (kcal/mol) | reaction energy (kcal/mol) | kind |
|---|---|---|---|
| C#CC[C@H]1C=C=N[C@H](O)C1 | 32.1 ± 0.7 | 15.0 ± 0.7 | [4+2] cycloaddition |

* * *

Start: CC#C/C=C\C#N.[SiH4]

| product | barrier (kcal/mol) | reaction energy (kcal/mol) | kind |
|---|---|---|---|
| CC=C=CC([SiH3])C#N | 40.8 ± 0.6 | -24.9 ± 0.6 | addition |
| CC([SiH3])=C=CCC#N | 46.0 ± 0.6 | -28.0 ± 0.6 | addition |
| CC#CCC=C=N[SiH3] | 52.5 ± 0.6 | -15.3 ± 0.6 | addition |
| CC#C/C=C\C=N\[SiH3] | 54.0 ± 0.6 | -20.9 ± 0.6 | addition |

* * *

Start: O=C(O)[C@H](c1ccccc1)[C@@H]1CO1

| product | barrier (kcal/mol) | reaction energy (kcal/mol) | kind |
|---|---|---|---|
| C1=CC/C(=C/C2CO2)C=C1.O=C=O | 56.5 ± 0.6 | 26.1 ± 0.5 | loss of carbon dioxide |
| CC(=O)C(C(=O)O)c1ccccc1 | 62.6 ± 2.1 | -27.7 ± 0.5 |  |
| O.O=C=C(c1ccccc1)C1CO1 | 80.4 ± 0.5 | 33.7 ± 0.5 | loss of water |

* * *

Start: C=CO.N#C/C=C/F

| product | barrier (kcal/mol) | reaction energy (kcal/mol) | kind |
|---|---|---|---|
| N#CCC(F)CC=O | 27.8 ± 0.6 | -35.7 ± 0.6 | addition |
| O[C@H]1C[C@H](F)C=C=N1 | 30.1 ± 0.6 | 12.6 ± 0.6 | [4+2] cycloaddition |
| N#CC(CF)CC=O | 34.4 ± 0.6 | -30.8 ± 0.6 | addition |
| O[C@H]1CN=C=C[C@H]1F | 40.7 ± 0.6 | 17.5 ± 0.6 | [4+2] cycloaddition |
| O[C@H]1CN=C=C[C@@H]1F | 45.5 ± 0.6 | 17.3 ± 0.6 | [4+2] cycloaddition |

* * *

Start: CC(=N)OC1(C)NCN1

| product | barrier (kcal/mol) | reaction energy (kcal/mol) | kind |
|---|---|---|---|
| CC(=N)O.CC1=NCN1 | 22.6 ± 0.6 | 8.0 ± 0.6 |  |
| C=N.CC(=N)OC(C)=N | 66.1 ± 0.6 | 5.0 ± 0.6 | retro-[2+2] cycloaddition |

* * *

Start: CNC(=O)F.O=CON=S

| product | barrier (kcal/mol) | reaction energy (kcal/mol) | kind |
|---|---|---|---|
| C/N=C(/F)OSNOC=O | 36.3 ± 0.8 | 9.2 ± 0.7 | addition |
| CN(C(=O)F)C(O)ON=S | 46.8 ± 0.7 | -7.8 ± 0.7 | addition |
| C/N=C(/F)OC(O)ON=S | 49.0 ± 0.7 | 18.3 ± 0.7 | addition |